Calculated reactions (gas phase, electronic energies; relative to separate molecules; closed-shell steps only)

CNCC(=O)OC(C)=O

| product | barrier (kJ/mol) | kind |
|---|---|---|
| C=C=O.CNCC(=O)O | 166 ± 3 | loss of ketene |
| C=C(O)OC(=O)CNC | 322 ± 3 | [1,3] hydrogen shift |

CC1=C[C@H](S)[C@@H](C)S1

| product | barrier (kJ/mol) | kind |
|---|---|---|
| CC1=[S+][C@H](C)[C@@H]([S-])C1 | 185 ± 3 | [1,3] hydrogen shift |
| C=CC(S)/C=C(/C)S | 285 ± 3 |  |
| C=CC(S)CC(C)=S | 300 ± 3 |  |

CC=C=CN=O.FCC1CCO1

| product | barrier (kJ/mol) | kind |
|---|---|---|
| C/C=C(\C=N/O)[C@H]1CO[C@H]1CF | 163 ± 4 | addition |

CN[C@H]1CO[C@H](N)S1

| product | barrier (kJ/mol) | kind |
|---|---|---|
| C/N=C/COC(N)S | 190 ± 2 |  |
| CNC(S)COC=N | 232 ± 2 |  |
| CNC(CO)SC=N | 259 ± 2 |  |

CCC#CC(N)=C=C=O

| product | barrier (kJ/mol) | kind |
|---|---|---|
| CC=C=C=C(N)C=C=O | 200 ± 3 | [1,5] hydrogen shift |
| CCC1=C=C(N)C1=C=O | 219 ± 3 | ring closure (ring of 4) |
| C#CCC.N=C=C=C=O | 319 ± 3 |  |
| CC/C=C1/C(=N)C1=C=O | 319 ± 3 |  |
| NC1=C(C2CC2)C1=C=O | 377 ± 3 |  |

C=C([O-])C(=O)O

| product | barrier (kJ/mol) | kind |
|---|---|---|
| C=C(O)C(=O)[O-] | 5 ± 1 | [1,4] hydrogen shift |
| CC(=O)C(=O)[O-] | 102 ± 1 | [1,4] hydrogen shift |
| [CH-]=C(O)C(=O)O | 316 ± 1 | [1,3] hydrogen shift |
| [O-]C1=C(O)OC1 | 388 ± 8 | ring closure (ring of 4) |

C=C(OCCl)C(C)Cl

| product | barrier (kJ/mol) | kind |
|---|---|---|
| C/C=C(\CCl)OCCl | 246 ± 9 | [1,3] shift of a group |
| C=CC(=C)OCCl.Cl | 250 ± 2 | loss of hydrogen chloride |
| CC(Cl)C(=O)CCCl | 323 ± 9 | [1,3] shift of a group |
| C#CC(C)Cl.OCCl | 352 ± 2 |  |
| C=C=C(C)Cl.OCCl | 357 ± 2 |  |
| C=CC(C)Cl.O=CCl | 410 ± 2 |  |

CCC(C)(S)N(CO)C(C)=O

| product | barrier (kJ/mol) | kind |
|---|---|---|
| C=O.CCC(C)(S)/N=C(\C)O | 124 ± 3 | loss of formaldehyde |
| CCC(C)([S-])[NH+](CO)C(C)=O | 178 ± 3 | [1,3] hydrogen shift |
| CC(=O)NCO.CCC(C)=S | 178 ± 3 |  |
| C/C(O)=N/CO.CCC(C)=S | 192 ± 3 |  |
| CC.CC(=O)N(CO)C(C)=S | 287 ± 3 | loss of ethane |
| C.CCC1(C)SC(=O)N1CO | 347 ± 3 | loss of methane |

CC1CC(=O)C(=C=C=O)O1

| product | barrier (kJ/mol) | kind |
|---|---|---|
| C=CCC(=O)C(=O)C=C=O | 242 ± 2 |  |
| C=CCC(=O)C(O)=C=C=O | 264 ± 2 |  |
| C=COC(=C=C=O)C(=C)O | 331 ± 2 |  |
| C=C(C)OC(=C=C=O)C=O | 338 ± 2 |  |
| CC(=O)CC(=O)C#CC=O | 353 ± 2 |  |

COON1C[C@H](N)N(O)[C@H]1O

| product | barrier (kJ/mol) | kind |
|---|---|---|
| COON1CC(N)=NC1O.O | 251 ± 3 | loss of water |
| COON(CCN)C(O)N=O | 290 ± 9 |  |

C=C(O)C(/C=C\Cl)CO

| product | barrier (kJ/mol) | kind |
|---|---|---|
| C/C(O)=C\C=C/Cl.C=O | 195 ± 3 | loss of formaldehyde |
| C[C@]1(O)OC[C@@H]1/C=C\Cl | 244 ± 3 |  |
| CC(=O)C(/C=C\Cl)CO | 252 ± 3 | [1,3] hydrogen shift |
| C=C(O)C(=C)/C=C\Cl.O | 284 ± 3 | loss of water |
| C#CO.OC/C=C\CCl | 349 ± 3 |  |

CON(S)C(C)(O)C=O

| product | barrier (kJ/mol) | kind |
|---|---|---|
| C/C(O)=N/S.COC=O | 147 ± 3 |  |
| CC(O)(C=O)N=S.CO | 162 ± 3 | loss of methanol |
| C=O.CC(O)(C=O)NS | 199 ± 9 | loss of formaldehyde |